[1,3] shift of a group, calculated reaction energy (gas phase, electronic energies; closed-shell steps only; from a machine-learned potential, ±2 kJ/mol)

reaction energy in kJ/mol
CC(C)=C(N)OP>>CC(C)=C([O-])[NH2+]P  120
CC1=CCOC1CCl>>C=C[C@@]1(C)O[C@@H]1CCl  84
CC(F)C#CCCF>>C=C=C(CF)C(C)F  -5
CCCOC#CN(O)C(C)C>>CCCOC(O)=C=NC(C)C  -211
OC1BOC=C1CCl>>C=C1[C@@H](O)BO[C@@H]1Cl  -1
CN1CCC2=NC1NN2>>CN1CCC(=N)N2NC12  -117
C/C=C(\OCC)OC(=O)Cl>>CCC(C)C(=O)OC(=O)Cl  -117
C=COC(=O)N(C)CC>>CCN(C)C(=O)CC=O  -13
SCC1=C(Cl)CC1Br>>SCC1=CCC1(Cl)Br  25
CBOC1(F)NS1>>C[BH-]1OC(F)=[NH+]S1  -91
BCC1(Br)NS1>>Br[BH2-]CC1=[NH+]S1  -7
N=C1CC(=O)[SiH2]1>>C=C1OC(=N)[SiH2]1  1
N=C=C(Cl)C(F)(F)[SiH3]>>N=C([SiH3])C(Cl)=C(F)F  -40